Isomers by computed energy, kcal/mol (electronic energies, gas phase; best shapes found)

CCC1=C(CC)CBC1  0
BC/C(=C/C)C(=C)CC  27 ± 1
BCC1(C(=C)CC)CC1  37 ± 1

C=CC(C)(N)C(C)=O  0
C=C1OCCC1(C)N  1 ± 1
C[C@@]12CCO[C@]1(C)N2  9 ± 1
C=C(OCC)C(C)=N  11 ± 1

C=C(C)C(F)C=C=O  0
C=C(C)C(F)C#CO  33 ± 1
C=C(C)/C(F)=C\[C]O  45 ± 1
C[C@@]12CC(O)=C1[C@H]2F  54 ± 1

C=C(N)/C(O)=N\O  0
C=C(N)/C(O)=[NH+]\[O-]  12 ± 1
C=C(N)C(O)N=O  20 ± 1
N/C(=C\O)CN=O  21 ± 1
C=C([NH-])C(O)[NH+]=O  49 ± 2